Isomers, calculated energies in kcal/mol (electronic energies, gas phase; best shapes found; ±0.5 kcal/mol)

| isomer | energy |
|---|---|
| Fc1[nH]ccc1Cl | 0.0 |
| FC1=NCC=C1Cl | 3.6 |
| FC1=C(Cl)CC=N1 | 10.2 |
| C=NC(F)=C=CCl | 48.2 |

| isomer | energy |
|---|---|
| CC([O-])=C=[N+]=S | 0.0 |
| CSN=C=C=O | 23.1 |
| C[N+](=S)C#C[O-] | 30.8 |

| isomer | energy |
|---|---|
| C#CC(C)(OC)ON=C | 0.0 |
| COC(C)=C=CCN=O | 4.8 |
| [CH2-][N+]1=C2CCOC2(C)O1 | 6.4 |